Computed reactions, easiest found (gas phase, electronic energies; relative to separate molecules; products apart, ions in contact; closed-shell steps only)

reactant: CC(Br)C=C(N)N
product: C/C=C\C(N)=[NH2+].[Br-]
barrier: 35 ± 2 kJ/mol
reaction energy: +7 ± 2 kJ/mol

reactant: CC(Br)C=C(N)N
product: CC(Br)CC(=N)N
barrier: 208 ± 2 kJ/mol
reaction energy: -25 ± 2 kJ/mol

reactant: OC1=NNC=CO1
product: O=C1NNC=CO1
barrier: 161 ± 2 kJ/mol
reaction energy: -41 ± 2 kJ/mol

reactant: OC1=NNC=CO1
product: N#CO.N=CC=O
barrier: 207 ± 2 kJ/mol
reaction energy: +31 ± 2 kJ/mol

reactant: OC1=NNC=CO1
product: C#C.N=NC(=O)O
barrier: 279 ± 2 kJ/mol
reaction energy: +160 ± 2 kJ/mol

reactant: OC1=NNC=CO1
product: O[C@]12N=NC[C@H]1O2
barrier: 300 ± 2 kJ/mol
reaction energy: +68 ± 2 kJ/mol

reactant: CN/C(Br)=C(/S)COC
product: C=C(S)/C(Br)=N/C.CO
barrier: 138 ± 3 kJ/mol
reaction energy: +19 ± 3 kJ/mol

reactant: CN/C(Br)=C(/S)COC
product: Br.CN=C=C(S)COC
barrier: 154 ± 3 kJ/mol
reaction energy: +93 ± 3 kJ/mol

reactant: CN/C(Br)=C(/S)COC
product: C=C(S)C(Br)NC.C=O
barrier: 214 ± 3 kJ/mol
reaction energy: +29 ± 3 kJ/mol

reactant: CN/C(Br)=C(/S)COC
product: C/N=C(\Br)C(S)COC
barrier: 240 ± 3 kJ/mol
reaction energy: -40 ± 3 kJ/mol

reactant: CN/C(Br)=C(/S)COC
product: CNC(Br)=C=S.COC
barrier: 372 ± 3 kJ/mol
reaction energy: +144 ± 3 kJ/mol

reactant: C=C(CC)/C(=C/N)SC
product: CCC1=C(SC)C(N)C1
barrier: 157 ± 3 kJ/mol
reaction energy: +46 ± 3 kJ/mol

reactant: C=C(CC)/C(=C/N)SC
product: C.C=C(CC)C(=S)C=N
barrier: 275 ± 3 kJ/mol
reaction energy: +83 ± 3 kJ/mol

reactant: C=C(CC)/C(=C/N)SC
product: C=C(CC)C(C=N)SC
barrier: 314 ± 3 kJ/mol
reaction energy: +25 ± 3 kJ/mol

reactant: C=C(CC)/C(=C/N)SC
product: CCC1CCS/C1=C\N
barrier: 407 ± 3 kJ/mol
reaction energy: -62 ± 3 kJ/mol

reactant: CCCO/C=C(\F)C(C)=O
product: C=CC.CC(=O)C(F)C=O
barrier: 209 ± 3 kJ/mol
reaction energy: +53 ± 3 kJ/mol

reactant: CCCO/C=C(\F)C(C)=O
product: C=CC.CC(=O)/C(F)=C/O
barrier: 275 ± 3 kJ/mol
reaction energy: +55 ± 3 kJ/mol

reactant: CCCO/C=C(\F)C(C)=O
product: C=C(O)/C(F)=C/OCCC
barrier: 285 ± 3 kJ/mol
reaction energy: +51 ± 3 kJ/mol

reactant: CCCO/C=C(\F)C(C)=O
product: CC[C@H]1O[C@H]1/C(F)=C(/C)O
barrier: 299 ± 3 kJ/mol
reaction energy: +46 ± 3 kJ/mol

reactant: CCCO/C=C(\F)C(C)=O
product: CC(=O)[C@H](F)[C@@H]1CCCO1
barrier: 363 ± 3 kJ/mol
reaction energy: -65 ± 3 kJ/mol

reactant: BC1C=NC1.Cc1cc(C)on1
product: B[C@H]1CN[C@@H]1[C@@H]1C(=C)ON=C1C
barrier: 141 ± 4 kJ/mol
reaction energy: -5 ± 4 kJ/mol

reactant: BC1C=NC1.Cc1cc(C)on1
product: BC1=CN(C2(C)CC(C)=NO2)C1
barrier: 158 ± 4 kJ/mol
reaction energy: -44 ± 4 kJ/mol

reactant: CC(=S)[C@]1(C=N)C[C@@H]1N
product: CC(=S)C1=CNC(N)C1
barrier: 75 ± 3 kJ/mol
reaction energy: -108 ± 3 kJ/mol

reactant: C=NC(O)CC(C)(C)OC
product: C=N.COC(C)(C)CC=O
barrier: 216 ± 3 kJ/mol
reaction energy: +75 ± 3 kJ/mol

reactant: C=NC(O)CC(C)(C)OC
product: C=NC(O)CC(=C)C.CO
barrier: 299 ± 3 kJ/mol
reaction energy: +92 ± 3 kJ/mol

reactant: C=NC(O)CC(C)(C)OC
product: C=NC=O.COC(C)(C)C
barrier: 380 ± 3 kJ/mol
reaction energy: +59 ± 3 kJ/mol

reactant: C=NC(O)CC(C)(C)OC
product: C.C=NC(O)CC(=C)OC
barrier: 393 ± 9 kJ/mol
reaction energy: +89 ± 3 kJ/mol

reactant: C=NC(O)CC(C)(C)OC
product: C=NC(CO)C(C)(C)OC
barrier: 465 ± 3 kJ/mol
reaction energy: +37 ± 3 kJ/mol

reactant: N[C@H]1CN(N)[C@H](F)O1
product: N=CCN(N)C(O)F
barrier: 171 ± 2 kJ/mol
reaction energy: +46 ± 2 kJ/mol

reactant: N[C@H]1CN(N)[C@H](F)O1
product: NC(F)CN(N)C=O
barrier: 239 ± 2 kJ/mol
reaction energy: -32 ± 2 kJ/mol

reactant: N[C@H]1CN(N)[C@H](F)O1
product: NCCN(N)C(=O)F
barrier: 253 ± 2 kJ/mol
reaction energy: -41 ± 2 kJ/mol

reactant: N[C@H]1CN(N)[C@H](F)O1
product: N[C@H]1[CH-]N([NH3+])[C@H](F)O1
barrier: 306 ± 2 kJ/mol
reaction energy: +300 ± 2 kJ/mol

reactant: N[C@H]1CN(N)[C@H](F)O1
product: N.NN1C=COC1F
barrier: 315 ± 2 kJ/mol
reaction energy: +94 ± 2 kJ/mol

reactant: N[C@H]1CN(N)[C@H](F)O1
product: CN(N)C(F)OC=N
barrier: 416 ± 2 kJ/mol
reaction energy: +57 ± 2 kJ/mol

reactant: N[C@H]1CN(N)[C@H](F)O1
product: N[C@@H]1CO[C@@H](F)N1N
barrier: 507 ± 2 kJ/mol
reaction energy: +9 ± 2 kJ/mol

reactant: CC(O)C(=O)N(O)CF
product: CC1OC1=O.ONCF
barrier: 223 ± 3 kJ/mol
reaction energy: +165 ± 3 kJ/mol

reactant: CC(O)C(=O)N(O)CF
product: C[C@H]1O[C@]1(O)N(O)CF
barrier: 223 ± 3 kJ/mol
reaction energy: +112 ± 3 kJ/mol

reactant: CC(O)C(=O)N(O)CF
product: CC(O)C(=O)[NH+]([O-])CF
barrier: 240 ± 3 kJ/mol
reaction energy: +121 ± 3 kJ/mol

reactant: CC(O)C(=O)N(O)CF
product: C=CC(=O)N(O)CF.O
barrier: 299 ± 3 kJ/mol
reaction energy: +59 ± 3 kJ/mol

reactant: CC(O)C(=O)N(O)CF
product: CC(O)C(=O)/N=C/F.O
barrier: 307 ± 3 kJ/mol
reaction energy: -92 ± 3 kJ/mol

reactant: CC(O)C(=O)N(O)CF
product: CC(O)C(=O)/N=C\F.O
barrier: 309 ± 3 kJ/mol
reaction energy: -90 ± 3 kJ/mol

reactant: C=CN1C=C1C.S=C=C=C1BC1
product: C[C-]1[C@H]2[N+]1=CCC(=C=S)[C@]21BC1
barrier: 68 ± 9 kJ/mol
reaction energy: -205 ± 9 kJ/mol

reactant: NC/C(O)=C1\CSN=C1C=O
product: C=C(C(=O)CN)/C(C=O)=N\S
barrier: 254 ± 9 kJ/mol
reaction energy: +86 ± 4 kJ/mol

reactant: NC/C(O)=C1\CSN=C1C=O
product: NCC(=O)C1=C(C=O)NSC1
barrier: 334 ± 3 kJ/mol
reaction energy: +34 ± 3 kJ/mol

reactant: NC/C(O)=C1\CSN=C1C=O
product: CN.O=C=C1CSN=C1C=O
barrier: 439 ± 3 kJ/mol
reaction energy: +107 ± 3 kJ/mol